Calculated reactions (electronic energies, gas phase; closed-shell steps only; ±0.6 kcal/mol)

reaction, barrier (kcal/mol)
C=C=C=C1CCCC1Cl>>ClCC#CC1=CCCC1  47.9
C=C=C=C1CCCC1Cl>>CC#CC1=CCCC1Cl  63.3
C=C=C=C1CCCC1Cl>>CC#CC1=C(Cl)CCC1  64.1
C=C1CCC1(C)SO>>C=C(O)CCC(C)=S  60.7
CC1=C(N)CC(F)CC1>>CC1=C(N)C=CCC1.F  59.0
CC1=C(N)CC(F)CC1>>C[C@@H]1CC[C@@H](F)CC1=N  78.0
CC1=C(N)CC(F)CC1>>C=C(F)CC(N)C(=C)C  95.3
COC/C(C)=C(/NO)C(N)=S>>COC/C(C)=C(/NO)C(=N)S  41.1
COC/C(C)=C(/NO)C(N)=S>>COC[C@@H](C)[C@]1(C(N)=S)NO1  72.9